[3,3] sigmatropic shift, calculated (gas phase, no zero-point energy; closed-shell steps only)

(reaction energy, barrier; kcal/mol)
C=CC1C=NC(=O)C(=C=S)S1>>O=C1/N=C\C=C\CC(=S)C1=S  14.4 ± 0.8  45.8 ± 0.8
CS(=O)CCc1cccs1>>C=C1SC=CC1O[S+]([CH2-])C  55.9 ± 0.7  89.7 ± 0.8
C=C=C(Cl)OC(=C)CO>>O=C(CO)CCC#CCl  -20.6 ± 0.6  32.5 ± 0.6
C=CCCS(C)=O>>C=CCO[S+]([CH2-])C  36.8 ± 0.5  77.2 ± 0.5
C#CC(=O)O/C(N)=C\C>>CC(C=C=C=O)C(N)=O  -18.9 ± 0.6  26.9 ± 0.6
CC(C)=CC1C(=O)N1C>>C/N=C1\C=CC(C)(C)O1  -30.4 ± 0.6  32.1 ± 2.1
C#CC(C)(C)CC=S>>C=CSC=C=C(C)C  -0.4 ± 0.6  27.4 ± 0.6
C/C=N/CSC=O>>C=NC(C)OC=S  11.8 ± 0.5  36.0 ± 0.5
C=CC/C(=C\S)N=C>>C=CCCN=C=CS  7.7 ± 0.6  33.9 ± 0.6
C[C@@H]1N=NCC[C@]1(F)C(=O)O>>C/C=N/N1CCC(F)=C(O)O1  57.7 ± 0.8  77.6 ± 0.8